Loss of isocyanic acid: 5 computed examples (electronic energies, gas phase; products apart; closed-shell steps only)

barrier, reaction energy in kcal/mol
CC(=S)OC#N | C=C=S.N=C=O | 36 ± 1 | 0 ± 1
C/C=C/C(N)=O | C=CC.N=C=O | 78 ± 1 | +19 ± 1
O=C1C2[BH2-][S+]2SC12NO2 | N=C=O.O=C1S[S+]2[BH2-]C12 | 35 ± 2 | -53 ± 1
C/C(=C\CO)C(N)=O | C/C=C\CO.N=C=O | 78 ± 1 | +18 ± 1
C/C(=C\C(N)=O)B(O)O | C=C(C)B(O)O.N=C=O | 75 ± 1 | +15 ± 1